Computed reactant, transition state and product (electronic energies, gas phase; machine-learned potential, ±2 kJ/mol)

C/C=C\C1=CCOC1 → C=C/C=C1\CCOC1 ([1,5] hydrogen shift)

Reactant (Å):
C -0.685 2.248 -0.921
C -0.964 0.989 -1.678
C -0.663 -0.258 -1.284
C 0.011 -0.653 -0.053
C 0.915 -0.006 0.692
C 1.349 -0.862 1.837
O 0.564 -2.045 1.738
C -0.215 -2.012 0.550
H 0.284 2.669 -1.200
H -1.438 3.003 -1.142
H -0.671 2.070 0.153
H -1.462 1.099 -2.633
H -0.966 -1.074 -1.932
H 1.332 0.968 0.493
H 2.413 -1.114 1.777
H 1.169 -0.395 2.809
H 0.102 -2.808 -0.133
H -1.265 -2.184 0.802

Transition state (Å), 157 kJ/mol above it:
C -0.526 2.074 -0.778
C -1.176 1.044 -1.493
C -0.779 -0.286 -1.399
C 0.063 -0.671 -0.364
C 0.758 0.226 0.488
C 1.057 -0.557 1.752
O 0.216 -1.704 1.693
C 0.019 -2.012 0.320
H 0.522 2.260 -0.979
H -1.089 2.989 -0.625
H -0.127 1.314 0.360
H -2.152 1.234 -1.921
H -1.358 -1.043 -1.911
H 1.561 0.844 0.106
H 2.112 -0.858 1.776
H 0.826 -0.022 2.670
H 0.819 -2.670 -0.046
H -0.934 -2.529 0.223

Product (Å), at +8 kJ/mol:
C -0.825 2.307 -1.183
C -0.989 1.123 -1.786
C -0.901 -0.201 -1.174
C -0.237 -0.541 -0.062
C 0.609 0.314 0.839
C 1.411 -0.741 1.595
O 0.525 -1.844 1.721
C -0.145 -1.953 0.475
H -0.629 2.397 -0.125
H -0.913 3.223 -1.747
H -0.016 0.876 1.537
H -1.229 1.126 -2.843
H -1.405 -0.997 -1.713
H 1.223 1.023 0.283
H 2.299 -1.034 1.023
H 1.715 -0.443 2.595
H 0.432 -2.585 -0.212
H -1.114 -2.416 0.648

Bond lengths, start to saddle to product (Å; atoms in order): C1-H11 1.09, 1.43, 3.18; C5-H11 2.67, 1.41, 1.09


C=C(Cl)C(CC)(CC)SC → C=S.CCC(CC)=C(C)Cl

Reactant (Å):
C -2.375 -0.162 0.037
C -1.217 -0.561 -0.492
Cl -1.304 -1.761 -1.754
C 0.158 -0.043 -0.142
C 1.233 -1.160 -0.071
C 1.971 -1.561 -1.345
C 0.143 0.698 1.207
C -0.097 -0.189 2.426
S 0.677 1.120 -1.472
C -0.530 2.443 -1.299
H -3.310 -0.570 -0.312
H -2.399 0.568 0.831
H 1.980 -0.820 0.648
H 0.757 -2.040 0.366
H 2.565 -0.738 -1.736
H 2.656 -2.376 -1.108
H 1.300 -1.898 -2.129
H 1.114 1.188 1.297
H -0.599 1.495 1.186
H 0.700 -0.919 2.552
H -1.038 -0.732 2.353
H -0.130 0.422 3.327
H -0.408 3.069 -2.179
H -1.541 2.041 -1.291
H -0.355 3.044 -0.411

Transition state (Å), 164 kJ/mol above it:
C -2.210 0.315 -0.181
C -1.141 -0.585 -0.372
Cl -1.373 -1.799 -1.595
C 0.154 -0.314 0.067
C 1.242 -1.371 -0.073
C 2.221 -1.236 -1.234
C 0.315 0.591 1.276
C -0.049 -0.125 2.577
S 0.552 1.279 -1.601
C -0.862 2.187 -1.570
H -3.168 0.040 -0.603
H -2.268 0.805 0.784
H 1.808 -1.367 0.859
H 0.758 -2.347 -0.140
H 2.776 -0.300 -1.179
H 2.938 -2.055 -1.196
H 1.706 -1.271 -2.190
H 1.356 0.915 1.305
H -0.280 1.495 1.165
H 0.543 -1.030 2.708
H -1.099 -0.412 2.584
H 0.136 0.522 3.433
H -1.428 2.250 -2.495
H -1.758 1.309 -0.905
H -0.918 3.061 -0.930

Product (Å), at +65 kJ/mol:
C -2.237 0.273 -0.266
C -1.076 -0.650 -0.418
Cl -1.350 -1.843 -1.669
C 0.070 -0.661 0.276
C 1.154 -1.681 0.056
C 2.180 -1.210 -0.974
C 0.347 0.358 1.353
C -0.048 -0.156 2.736
S 0.650 1.887 -2.041
C -0.578 2.919 -2.180
H -3.136 -0.298 -0.037
H -2.072 0.994 0.529
H 1.654 -1.859 1.011
H 0.724 -2.627 -0.264
H 2.622 -0.257 -0.681
H 2.984 -1.937 -1.079
H 1.707 -1.077 -1.945
H 1.417 0.579 1.337
H -0.157 1.300 1.147
H 0.446 -1.102 2.958
H -1.123 -0.325 2.787
H 0.225 0.558 3.513
H -1.268 2.874 -3.017
H -2.420 0.811 -1.198
H -0.766 3.691 -1.441

Changing bonds at start, saddle and product (Å; atoms numbered as listed): C4-S9 1.84, 2.34, 3.49; C10-H24 1.09, 1.42, 2.97; C1-H24 2.70, 1.31, 1.09